Calculated reactions, lowest barriers found (electronic energies, gas phase; reactants and products apart; closed-shell steps only)

**NC(S)=C=C(OP)C1CO1**

| product | barrier (kJ/mol) | reaction energy (kJ/mol) |
|---|---|---|
| [NH2+]=C(S)/C=C(/O[PH-])C1CO1 | 89 ± 3 | 20 ± 9 |
| NC(=S)/C=C(/OP)C1CO1 | 124 ± 3 | -120 ± 3 |
| [NH3+]C([S-])=C=C(OP)C1CO1 | 152 ± 3 | 97 ± 3 |
| N=C(S)C#CC1CO1.OP | 169 ± 3 | 61 ± 3 |
| NC(S)(C#COP)CC=O | 264 ± 3 | -20 ± 3 |


**S=C=C1SP2OC12**

| product | barrier (kJ/mol) | reaction energy (kJ/mol) |
|---|---|---|
| [O-]P1C=C(C#[S+])S1 | 88 ± 2 | -20 ± 2 |
| [S+]#CC1=CO[P-]S1 | 100 ± 9 | 32 ± 9 |
| O1C2C3=C(S3)SP12 | 201 ± 9 | 115 ± 2 |


**CC(=C=O)C1NN1**

| product | barrier (kJ/mol) | reaction energy (kJ/mol) |
|---|---|---|
| CC(=C=O)/C=[NH+]/[NH-] | 162 ± 2 | 27 ± 2 |
| Cc1c[nH][nH]c1=O | 199 ± 2 | -204 ± 2 |
| C/C(=C\[O-])C1N=[NH+]1 | 219 ± 9 | 129 ± 2 |
| C1=NN1.CC#CO | 296 ± 2 | 281 ± 2 |
| CC1=C(O)N2NC12 | 321 ± 2 | 98 ± 2 |


**C=C(O)C12CN1CO2**

| product | barrier (kJ/mol) | reaction energy (kJ/mol) |
|---|---|---|
| C=NCC(=O)C(=C)O | 81 ± 9 | -159 ± 2 |
| C/C(O)=C1/CN=CO1 | 173 ± 2 | -195 ± 2 |
| C=C(O)C1=NC1.C=O | 222 ± 2 | 38 ± 2 |
| CC(=O)C12CN1CO2 | 248 ± 2 | -41 ± 2 |


**CN1CSCSS1**

| product | barrier (kJ/mol) | reaction energy (kJ/mol) |
|---|---|---|
| C1SS1.C=[N+](C)[S-] | 293 ± 9 | 189 ± 2 |
| C=S.C[N+](=S)C[S-] | 329 ± 9 | 323 ± 9 |


**C[C@@H](CC#N)[C@H]1C[C@@H](N)N1**

| product | barrier (kJ/mol) | reaction energy (kJ/mol) |
|---|---|---|
| C[C@@H]([CH-]C#N)[C@H]1C[C@@H](N)[NH2+]1 | 201 ± 3 | 189 ± 3 |
| C=CC(C)CC#N.N=CN | 264 ± 3 | 37 ± 3 |
| C=CN.CC(C=N)CC#N | 267 ± 3 | 64 ± 3 |
| C[C@@H](CC#N)[C@H]1[CH-][C@@H](N)[NH2+]1 | 322 ± 3 | 253 ± 3 |


**C/N=C/CCF.C1=NCN=CC1**

| product | barrier (kJ/mol) | reaction energy (kJ/mol) |
|---|---|---|
| CN[C@@H](CCF)[C@@H]1CC=NC=N1 | 135 ± 4 | -82 ± 4 |
| CNC(CCF)N1C=CC=NC1 | 135 ± 4 | -73 ± 4 |
| CNC(CCF)C1N=CCC=N1 | 325 ± 4 | -79 ± 4 |


**C=C(O)c1ccccn1**

| product | barrier (kJ/mol) | reaction energy (kJ/mol) |
|---|---|---|
| CC(=O)c1ccccn1 | 260 ± 3 | -33 ± 3 |
| [O-]C1=C2[NH+]=CC=CC2C1 | 307 ± 3 | 205 ± 3 |
| OC1=C2C=CC(C=N2)C1 | 390 ± 3 | 334 ± 3 |
| C=C=O.c1ccncc1 | 411 ± 3 | 102 ± 3 |